Calculated reactions (gas phase, electronic energies; relative to separate molecules; closed-shell steps only; machine-learned potential)

{
  "reactant": "Cc1c(N)c[nH]c1CO",
  "reactions_kj_mol": [
    {
      "product": "CC1=C(N)CN=C1CO",
      "barrier": 189,
      "error": 3,
      "type": "[1,5] hydrogen shift"
    },
    {
      "product": "CC1=C(N)C=NC1CO",
      "barrier": 199,
      "error": 3,
      "type": "[1,5] hydrogen shift"
    },
    {
      "product": "C=O.Cc1c[nH]cc1N",
      "barrier": 298,
      "error": 3,
      "type": "loss of formaldehyde"
    },
    {
      "product": "C=c1[nH]cc(N)c1=C.O",
      "barrier": 300,
      "error": 3,
      "type": "loss of water"
    },
    {
      "product": "CC1=C(CO)NCC1=N",
      "barrier": 341,
      "error": 3
    }
  ]
}

{
  "reactant": "CC[C@]1(O)C=CC[C@]1(C)O",
  "reactions_kj_mol": [
    {
      "product": "CCC1=CC=CC1(C)O.O",
      "barrier": 263,
      "error": 2,
      "type": "loss of water"
    },
    {
      "product": "CCC1(O)C=CC=C1C.O",
      "barrier": 288,
      "error": 2,
      "type": "loss of water"
    },
    {
      "product": "CC/C(O)=C/CCC(C)=O",
      "barrier": 306,
      "error": 2
    },
    {
      "product": "C=CCC(C)(O)C(=O)CC",
      "barrier": 340,
      "error": 2
    },
    {
      "product": "C/C=C\\C(O)(CC)C(C)=O",
      "barrier": 345,
      "error": 2
    },
    {
      "product": "CCC(=O)/C=C\\CC(C)O",
      "barrier": 359,
      "error": 2
    }
  ]
}

{
  "reactant": "O=C1C[SiH2]SSC1",
  "reactions_kj_mol": [
    {
      "product": "C=C1CSS[SiH2]O1",
      "barrier": 165,
      "error": 2,
      "type": "[1,3] shift of a group"
    },
    {
      "product": "O=C1CS[SiH](S)C1",
      "barrier": 249,
      "error": 2
    },
    {
      "product": "O=C(C=S)C[SiH2]S",
      "barrier": 265,
      "error": 2
    }
  ]
}

{
  "reactant": "C/C=N/O[C@H]1N[C@@H]1O",
  "reactions_kj_mol": [
    {
      "product": "CC=N.O=C/N=C/O",
      "barrier": 152,
      "error": 9
    },
    {
      "product": "C/C=N/C(O)NC=O",
      "barrier": 167,
      "error": 9
    },
    {
      "product": "C/C=N/OC(N)C=O",
      "barrier": 178,
      "error": 2
    },
    {
      "product": "C/C=N/O[CH-]/[NH+]=C\\O",
      "barrier": 233,
      "error": 3,
      "type": "ring opening"
    },
    {
      "product": "C/C=N/OC1C=N1.O",
      "barrier": 274,
      "error": 2,
      "type": "loss of water"
    },
    {
      "product": "C=CNO[C@H]1N[C@@H]1O",
      "barrier": 296,
      "error": 2,
      "type": "[1,3] hydrogen shift"
    }
  ]
}

{
  "reactant": "CC1(C)CC1=O.CC1=C[SiH]1O",
  "reactions_kj_mol": [
    {
      "product": "CC1=C[Si@]1(O)O[C@H]1CC1(C)C",
      "barrier": 93,
      "error": 3,
      "type": "addition"
    },
    {
      "product": "C/C(=C\\[Si-]=[OH+])OC1CC1(C)C",
      "barrier": 187,
      "error": 3
    },
    {
      "product": "C[C@H]1[C@H](OC2=CC2(C)C)[Si@H]1O",
      "barrier": 228,
      "error": 3,
      "type": "addition"
    }
  ]
}

{
  "reactant": "O=C1PC(F)C(=O)S1",
  "reactions_kj_mol": [
    {
      "product": "O=C=PC(F)C(=O)S",
      "barrier": 206,
      "error": 3
    },
    {
      "product": "F.O=C1C=PC(=O)S1",
      "barrier": 210,
      "error": 2,
      "type": "loss of hydrogen fluoride"
    },
    {
      "product": "O=C1SC(O)=PC1F",
      "barrier": 229,
      "error": 3,
      "type": "[1,3] hydrogen shift"
    },
    {
      "product": "O=C=PC(F)C(O)=S",
      "barrier": 236,
      "error": 3
    },
    {
      "product": "O=C=C(F)PC(=O)S",
      "barrier": 251,
      "error": 2
    },
    {
      "product": "O=C1OC(=S)PC1F",
      "barrier": 272,
      "error": 2,
      "type": "[1,3] shift of a group"
    },
    {
      "product": "O=C(F)SC(=O)C=P",
      "barrier": 284,
      "error": 2
    },
    {
      "product": "O=CSC(=O)/P=C/F",
      "barrier": 314,
      "error": 9
    }
  ]
}

{
  "reactant": "CC#CC(Br)(CCC)C(C)=O",
  "reactions_kj_mol": [
    {
      "product": "Br.CC#C/C(=C\\CC)C(C)=O",
      "barrier": 197,
      "error": 9,
      "type": "loss of hydrogen bromide"
    },
    {
      "product": "C=CC.CC=C=C(Br)C(C)=O",
      "barrier": 260,
      "error": 3,
      "type": "loss of propene"
    },
    {
      "product": "C=C=O.CC=C=C(Br)CCC",
      "barrier": 291,
      "error": 3,
      "type": "loss of ketene"
    },
    {
      "product": "CCCC1(C)OC(C)=C=C1Br",
      "barrier": 303,
      "error": 3
    },
    {
      "product": "C=C=O.CC#CC(Br)CCC",
      "barrier": 377,
      "error": 3,
      "type": "loss of ketene"
    }
  ]
}

{
  "reactant": "CCC(F)(S)S.C[C@H](Cl)[C@@H]1C=N1",
  "reactions_kj_mol": [
    {
      "product": "CC[C@@](F)(S)S[C@@H]1N[C@@H]1[C@H](C)Cl",
      "barrier": 145,
      "error": 4,
      "type": "addition"
    },
    {
      "product": "CC[C@](F)(S)S/C=N\\C[C@H](C)Cl",
      "barrier": 215,
      "error": 4
    }
  ]
}